Easiest reactions found, calculated (gas phase, no zero-point energy; reactants and products apart; from a machine-learned potential)

Reactions of CC1=NN(C)C1(C)F

| product | reaction energy (kcal/mol) | barrier (kcal/mol) |
|---|---|---|
| C/N=N/C(C)=C(\C)F | -7.0 ± 0.6 | 29.4 ± 0.6 |
| C/N=C(/C)F.CC#N | -27.2 ± 0.6 | 36.9 ± 2.1 |
| C=C1C(C)=NN1C.F | 16.8 ± 0.6 | 57.4 ± 0.6 |
| C=NC(C)(F)C(C)=N | -27.2 ± 0.6 | 77.6 ± 0.6 |

* * *

Reactions of CPC1(C)CS1.NC1(C=O)CO1

| product | reaction energy (kcal/mol) | barrier (kcal/mol) |
|---|---|---|
| CP(OC[C@]1(N)CO1)[C@@]1(C)CS1 | -27.6 ± 0.8 | 54.1 ± 0.8 |
| CP(O[C@](C)(N)C=O)[C@@]1(C)CS1 | -50.7 ± 0.8 | 64.7 ± 2.2 |
| CP(C=O)C1(C)CS1.NC1CO1 | 1.4 ± 0.8 | 68.3 ± 1.0 |

* * *

Reactions of CC(C)(S)CO.Cc1nc(=O)oo1

| product | reaction energy (kcal/mol) | barrier (kcal/mol) |
|---|---|---|
| CC1=NC(O)(OCC(C)(C)S)OO1 | -0.6 ± 0.9 | 39.0 ± 0.9 |
| C/C(=N/C(=O)SC(C)(C)CO)OO | 3.2 ± 0.9 | 41.9 ± 0.9 |
| C/C(=N/C(=O)OO)OCC(C)(C)S | -0.5 ± 0.9 | 54.3 ± 0.9 |

* * *

Reactions of O=C1NNN1

| product | reaction energy (kcal/mol) | barrier (kcal/mol) |
|---|---|---|
| N=C=O.N=N | -10.0 ± 0.4 | 34.9 ± 0.5 |
| OC1=NNN1 | 15.2 ± 0.3 | 69.9 ± 0.4 |
| NNN=C=O | 1.5 ± 0.3 | 82.4 ± 0.4 |